Easiest reactions found, calculated (gas phase, electronic energies; products apart; ±3 kJ/mol)

product, barrier, reaction energy (kJ/mol)

CSCC1=C=COC(O)C1
C=C1C=COC(O)C1.C=S	83	-70
C=CO.CSCC#CC=O	165	+43  (retro-[4+2] cycloaddition)
CSCC(=C=CO)CC=O	175	-69
C#CC(CSC)CC(=O)O	220	-156